Calculated start, saddle point and product (electronic energies, gas phase; from a machine-learned potential, ±1.3 kcal/mol)

CCP(C)SC1CC1 → C=CCSP(C)CC

Start (Å)
C -1.10 0.30 -2.28
C -1.07 1.37 -1.20
P -0.58 0.70 0.44
C -0.51 2.27 1.39
S 1.48 0.41 0.14
C 1.70 -1.35 0.48
C 0.97 -2.08 1.56
C 0.70 -2.40 0.11
H -1.40 0.72 -3.24
H -1.80 -0.49 -2.02
H -0.11 -0.15 -2.40
H -2.07 1.81 -1.06
H -0.40 2.19 -1.48
H -0.15 2.06 2.40
H 0.14 3.00 0.93
H -1.52 2.67 1.46
H 2.74 -1.59 0.34
H 0.19 -1.55 2.08
H 1.53 -2.79 2.15
H -0.24 -2.07 -0.29
H 1.08 -3.33 -0.29

Saddle point (Å), 66 kcal/mol above the start
C -1.20 1.31 -2.50
C -1.07 1.98 -1.14
P -0.85 0.76 0.22
C -0.70 1.94 1.62
S 1.22 0.28 0.00
C 1.26 -1.44 -0.17
C 1.39 -2.30 1.02
C 1.55 -3.71 1.07
H -1.34 2.05 -3.29
H -2.05 0.63 -2.52
H -0.30 0.74 -2.73
H -1.99 2.54 -0.90
H -0.25 2.69 -1.13
H -0.44 1.39 2.53
H 0.05 2.70 1.43
H -1.66 2.42 1.78
H 0.95 -1.89 -1.11
H 0.25 -2.15 0.92
H 1.68 -1.75 1.91
H 1.38 -4.33 0.20
H 1.68 -4.19 2.03

Product (Å), -7 kcal/mol from the start
C -1.31 1.25 -2.40
C -1.10 1.98 -1.08
P -1.01 0.82 0.35
C -0.65 2.04 1.67
S 0.91 -0.01 0.08
C 0.54 -1.81 0.05
C 1.30 -2.51 1.12
C 2.25 -3.41 0.87
H -1.38 1.96 -3.23
H -2.22 0.66 -2.38
H -0.48 0.58 -2.61
H -1.93 2.65 -0.87
H -0.19 2.59 -1.11
H -0.47 1.51 2.61
H 0.22 2.65 1.44
H -1.52 2.69 1.79
H 0.80 -2.19 -0.93
H -0.54 -1.90 0.20
H 1.07 -2.23 2.14
H 2.50 -3.69 -0.14
H 2.79 -3.90 1.67

Changing bonds at start, saddle and product (Å; atoms numbered as listed): C6–C8 1.50, 2.60, 2.49; C7–H18 1.08, 1.16, 2.15; C6–H18 2.21, 1.64, 1.09